Isomers by computed energy, kcal/mol (gas phase, no zero-point energy; best shapes found)

| isomer | energy |
|---|---|
| CC(=N)[SiH](F)Cl | 0.0 |
| C=C(Cl)[SiH](N)F | 9.4 ± 0.4 |
| C[C@]1(Cl)N[Si@@H]1F | 39.4 ± 0.4 |

---

| isomer | energy |
|---|---|
| N#CC(CCl)CC(F)(F)F | 0.0 |
| N=C1[C@H](CCl)[C@H]1C(F)(F)F | 37.0 ± 0.7 |
| N=C1[C@H](Cl)[C@H]1CC(F)(F)F | 38.2 ± 0.7 |

---

| isomer | energy |
|---|---|
| N#CC(Cc1ccco1)c1cccs1 | 0.0 |
| C1=NC1(Cc1ccco1)c1cccs1 | 40.0 ± 1.0 |
| C=C1OC=CC1N=C=Cc1cccs1 | 44.5 ± 1.0 |
| C1=C[C@]23C[C@@H](c4cccs4)C2=N[C@H]1O3 | 60.7 ± 1.0 |

---

| isomer | energy |
|---|---|
| CCCC(C)(Cl)C(=O)Cl | 0.0 |
| C[C@H]1C[C@@H](C)C(Cl)(Cl)O1 | 5.1 ± 0.6 |
| CC1OC(Cl)(Cl)C1(C)C | 21.2 ± 0.6 |
| CCO/C(Cl)=C(\C)CCl | 25.1 ± 0.6 |
| C=C(C)C(Cl)(Cl)OCC | 25.7 ± 0.6 |
| CCO[C@]1(Cl)C[C@]1(C)Cl | 35.7 ± 0.6 |

---

| isomer | energy |
|---|---|
| CC(=O)CCC(C#N)c1ccco1 | 0.0 |
| CC1=CC[C@H](C#N)[C@]2(CC=CO2)O1 | 7.7 ± 0.9 |
| CC(=O)CCC(=C=C/C=C\O)C#N | 33.4 ± 0.9 |

---

| isomer | energy |
|---|---|
| N#COC(=O)C(=O)C=P | 0.0 |
| N#COC(=O)C1(O)C=P1 | 8.4 ± 0.6 |
| N#COC(=O)[C@]12O[C@H]1P2 | 40.5 ± 0.6 |

---

| isomer | energy |
|---|---|
| CC#CCOS(=O)(=O)[O-] | 0.0 |
| C=C=C(C)OS(=O)(=O)[O-] | 0.1 ± 0.6 |
| CC(=O)C1=S(=O)([O-])OC1 | 9.0 ± 0.6 |

---

| isomer | energy |
|---|---|
| CCB(O)C(Cl)(CO)C(C)=N | 0.0 |
| CCB1OC[C@H](N)[C@]1(Cl)CO | 0.4 ± 0.8 |
| CCB1OC[C@H](N)[C@@]1(Cl)CO | 0.5 ± 0.8 |
| C=C(N)C(Cl)(CO)B(O)CC | 3.1 ± 0.8 |

---

| isomer | energy |
|---|---|
| CC(=O)CC(Br)C#N | 0.0 |
| N#CC(Br)CCC=O | 4.9 ± 0.6 |
| N#C[C@H](Br)C[C@H]1CO1 | 28.1 ± 0.6 |

---

| isomer | energy |
|---|---|
| C=NC1(S)CNC=C1N | 0.0 |
| CN1[C@@]2(N)C=NC[C@@]12S | 8.1 ± 0.6 |
| C=[NH+]C1([S-])CNC=C1N | 15.2 ± 0.6 |